Computed reactions, easiest found (gas phase, electronic energies; products apart; closed-shell steps only)

Reactant: c1coc([SiH2]OCC2CO2)c1
Product: C[C@@H]1CO[Si@H](c2ccco2)O1
Barrier: 54.6 ± 0.8 kcal/mol
Reaction energy: -64.3 ± 0.8 kcal/mol

Reactant: c1coc([SiH2]OCC2CO2)c1
Product: [CH2-]/[O+]=C\CO[SiH2]c1ccco1
Barrier: 60.8 ± 2.1 kcal/mol
Reaction energy: +43.1 ± 0.8 kcal/mol

Reactant: c1coc([SiH2]OCC2CO2)c1
Product: CC(=O)CO[SiH2]c1ccco1
Barrier: 62.6 ± 2.1 kcal/mol
Reaction energy: -27.3 ± 0.8 kcal/mol

Reactant: c1coc([SiH2]OCC2CO2)c1
Product: OC/C=C/O[SiH2]c1ccco1
Barrier: 64.3 ± 0.8 kcal/mol
Reaction energy: -12.4 ± 0.8 kcal/mol


Reactant: CC1=NCCC1(S)S
Product: CC1=NCCC1=S.S
Barrier: 45.3 ± 0.6 kcal/mol
Reaction energy: +12.7 ± 0.6 kcal/mol

Reactant: CC1=NCCC1(S)S
Product: CC1=C(S)CC=N1.S
Barrier: 49.4 ± 0.6 kcal/mol
Reaction energy: +16.8 ± 0.6 kcal/mol

Reactant: CC1=NCCC1(S)S
Product: C[C@@]12NCC[C@]1(S)S2
Barrier: 54.8 ± 0.6 kcal/mol
Reaction energy: +1.9 ± 0.6 kcal/mol

Reactant: CC1=NCCC1(S)S
Product: CC1=NCC=C1S.S
Barrier: 57.6 ± 2.1 kcal/mol
Reaction energy: +14.2 ± 0.6 kcal/mol

Reactant: CC1=NCCC1(S)S
Product: CC/N=C(/C)C(=S)S
Barrier: 75.5 ± 0.6 kcal/mol
Reaction energy: +13.0 ± 0.6 kcal/mol

Reactant: CC1=NCCC1(S)S
Product: C[C@@]12SN1CC[C@H]2S
Barrier: 83.1 ± 2.5 kcal/mol
Reaction energy: +21.5 ± 0.6 kcal/mol

Reactant: CC1=NCCC1(S)S
Product: C=N/C(C)=C(/S)CS
Barrier: 90.2 ± 2.1 kcal/mol
Reaction energy: +19.3 ± 0.6 kcal/mol


Reactant: S=C=C(Cl)NP1CO1
Product: S=C1COP2NC12Cl
Barrier: 25.5 ± 0.6 kcal/mol
Reaction energy: -28.2 ± 0.6 kcal/mol

Reactant: S=C=C(Cl)NP1CO1
Product: N=C(Cl)C(=S)P1CO1
Barrier: 29.5 ± 2.1 kcal/mol
Reaction energy: -7.0 ± 0.6 kcal/mol

Reactant: S=C=C(Cl)NP1CO1
Product: OC/P=N/C(Cl)=C=S
Barrier: 45.0 ± 0.6 kcal/mol
Reaction energy: +8.5 ± 0.6 kcal/mol

Reactant: S=C=C(Cl)NP1CO1
Product: S=C/C(Cl)=N/P1CO1
Barrier: 55.1 ± 2.1 kcal/mol
Reaction energy: -12.1 ± 0.6 kcal/mol


Reactant: CC(=O)/C=C(\C)NO
Product: CC(=O)C/C(C)=N/O
Barrier: 48.9 ± 0.6 kcal/mol
Reaction energy: -9.6 ± 0.6 kcal/mol

Reactant: CC(=O)/C=C(\C)NO
Product: CC(=O)/C=C(\C)[NH2+][O-]
Barrier: 57.2 ± 0.6 kcal/mol
Reaction energy: +27.8 ± 0.6 kcal/mol

Reactant: CC(=O)/C=C(\C)NO
Product: CC(/C=C(\C)O)=[NH+]/[O-]
Barrier: 64.2 ± 0.6 kcal/mol
Reaction energy: +8.6 ± 0.6 kcal/mol

Reactant: CC(=O)/C=C(\C)NO
Product: C.C=C(C=C=O)NO
Barrier: 82.4 ± 0.6 kcal/mol
Reaction energy: +29.8 ± 0.6 kcal/mol


Reactant: C#C/C=[N+](/C)[O-]
Product: CN1C=C=CO1
Barrier: 19.2 ± 0.4 kcal/mol
Reaction energy: +7.7 ± 0.4 kcal/mol

Reactant: C#C/C=[N+](/C)[O-]
Product: C/N=C\C=C=O
Barrier: 73.4 ± 0.4 kcal/mol
Reaction energy: -56.3 ± 0.4 kcal/mol


Reactant: CC/C(O)=C(/C)NC
Product: CCC(=O)C(C)NC
Barrier: 61.6 ± 0.6 kcal/mol
Reaction energy: -11.9 ± 0.6 kcal/mol

Reactant: CC/C(O)=C(/C)NC
Product: C=C(NC)C(=O)CC.[H][H]
Barrier: 61.8 ± 0.6 kcal/mol
Reaction energy: +14.5 ± 0.6 kcal/mol

Reactant: CC/C(O)=C(/C)NC
Product: C.C=C(O)/C(C)=N/C
Barrier: 66.5 ± 0.6 kcal/mol
Reaction energy: +4.6 ± 0.6 kcal/mol

Reactant: CC/C(O)=C(/C)NC
Product: [CH2-]/C([NH2+]C)=C(\O)CC
Barrier: 67.1 ± 0.6 kcal/mol
Reaction energy: +60.1 ± 0.6 kcal/mol

Reactant: CC/C(O)=C(/C)NC
Product: CC.CNC(C)=C=O
Barrier: 92.6 ± 0.6 kcal/mol
Reaction energy: +21.9 ± 0.6 kcal/mol


Reactant: CP(C)CO[SiH2]C1CO1
Product: C=CO[SiH2]OCP(C)C
Barrier: 45.3 ± 2.1 kcal/mol
Reaction energy: -44.9 ± 0.6 kcal/mol

Reactant: CP(C)CO[SiH2]C1CO1
Product: CP(C)CO[SiH2]CC=O
Barrier: 58.1 ± 2.1 kcal/mol
Reaction energy: -28.0 ± 0.6 kcal/mol

Reactant: CP(C)CO[SiH2]C1CO1
Product: CP(C)CO/[SiH]=C\CO
Barrier: 64.2 ± 0.6 kcal/mol
Reaction energy: +4.3 ± 0.6 kcal/mol


Reactant: CC1=NSCC(O)N1
Product: CC(=N)NSCC=O
Barrier: 44.0 ± 0.6 kcal/mol
Reaction energy: +14.0 ± 0.6 kcal/mol

Reactant: CC1=NSCC(O)N1
Product: CC1=NSCC=N1.O
Barrier: 57.1 ± 0.6 kcal/mol
Reaction energy: +18.6 ± 0.6 kcal/mol

Reactant: CC1=NSCC(O)N1
Product: C/C(N)=N/SCC=O
Barrier: 60.1 ± 0.6 kcal/mol
Reaction energy: +10.4 ± 0.6 kcal/mol

Reactant: CC1=NSCC(O)N1
Product: C=C1NSCC(O)N1
Barrier: 65.4 ± 0.6 kcal/mol
Reaction energy: +19.4 ± 0.6 kcal/mol